Calculated barriers for different R in [R]C#N with formic acid (addition) (gas phase, electronic energies; relative to separate molecules; lowest routes found; ±0.6 kcal/mol)

R = cyanomethyl: N#CCC#N.O=CO → N#CCC(=N)OC=O

barrier, reaction energy (kcal/mol)
dimethylamino: 14.6, -10.3
cyanomethyl: 21.1, -5.2
methylsulfinyl: 21.3, -8.7
formyl: 21.5, -6.8
tert-butyl: 21.6, 0.2
mercapto: 22.3, -3.5
H: 24.1, -3.2
dimethylphosphino: 24.4, 4.5
ethynyl: 26.6, 1.6